Computed reactions, easiest found (electronic energies, gas phase; products apart; closed-shell steps only)

S=C=NC1OCS1
  C=S.O=CN=C=S   barrier 32.7 ± 0.5 kcal/mol; energy change 4.0 ± 0.5 kcal/mol
  S=C1N=COCS1   barrier 36.9 ± 0.5 kcal/mol; energy change -11.7 ± 0.5 kcal/mol
  C=O.S=C=NC=S   barrier 40.4 ± 0.5 kcal/mol; energy change 8.2 ± 0.5 kcal/mol
  S=C/N=C\OC=S   barrier 54.5 ± 0.5 kcal/mol; energy change 4.2 ± 0.5 kcal/mol

CC(C#N)CCC(=O)O
  CC1=C=NC(O)(O)CC1   barrier 75.7 ± 0.6 kcal/mol; energy change 61.7 ± 0.6 kcal/mol
  CC(C#N)CC=C(O)O   barrier 77.9 ± 0.6 kcal/mol; energy change 24.9 ± 0.6 kcal/mol
  CCC(C)C#N.O=C=O   barrier 79.3 ± 0.6 kcal/mol; energy change -4.2 ± 0.6 kcal/mol
  CC1CC=C(O)OC1=N   barrier 84.5 ± 0.6 kcal/mol; energy change 24.5 ± 0.6 kcal/mol
  C[C@H]1C(=N)[C@@H]1CC(=O)O   barrier 113.9 ± 0.6 kcal/mol; energy change 40.2 ± 0.6 kcal/mol

N#CC(S)C[SiH3]
  C=CC#N.[SiH3]S   barrier 55.1 ± 0.4 kcal/mol; energy change 3.5 ± 0.4 kcal/mol
  N#CC1C[SiH2]S1.[H][H]   barrier 55.2 ± 0.4 kcal/mol; energy change 7.0 ± 0.4 kcal/mol
  N=C1SC1C[SiH3]   barrier 67.1 ± 0.4 kcal/mol; energy change 15.6 ± 0.4 kcal/mol
  CC(C#N)S[SiH3]   barrier 72.3 ± 0.4 kcal/mol; energy change -16.0 ± 0.4 kcal/mol
  SC1C=N[SiH2]C1   barrier 74.7 ± 0.4 kcal/mol; energy change -16.5 ± 0.4 kcal/mol
  [SiH3]/N=C1\CC1S   barrier 75.0 ± 0.4 kcal/mol; energy change 25.5 ± 0.4 kcal/mol
  [SiH3]CC1N=C1S   barrier 76.0 ± 2.0 kcal/mol; energy change 32.8 ± 0.4 kcal/mol